Lowest calculated barriers found (gas phase, electronic energies; reactants and products apart; closed-shell steps only; ±0.02 eV)

CC(=C=O)CC(=O)F
- CC1(C(=O)F)CC1=O: Ea = 1.87 eV, energy change 0.73 eV
- C[C@]12C[C@@]1(F)OC2=O: Ea = 1.94 eV, energy change 1.18 eV
- CC1=CC(F)OC1=O: Ea = 2.23 eV, energy change -0.58 eV
- CC1C=C(F)OC1=O: Ea = 2.46 eV, energy change -0.17 eV
- C=C1CC(F)OC1=O: Ea = 3.30 eV, energy change -0.43 eV
- CC(=C=O)/C=C(/O)F: Ea = 3.31 eV, energy change 0.97 eV  ([1,3] hydrogen shift)
- CC(=C=O)/C=C(\O)F: Ea = 3.57 eV, energy change 0.95 eV  ([1,3] hydrogen shift)


C/C=C(/CN)CC(C)C
- C=C(CC)CN.C=CC: Ea = 2.66 eV, energy change 1.10 eV  (loss of propene)
- C/C=C\CC(C)C.C=N: Ea = 4.51 eV, energy change 1.02 eV


C/C=C(/Br)CF.CC(O)C(=O)F
- C=C[C@](Br)(CF)[C@](O)(F)[C@H](C)O: Ea = 1.77 eV, energy change -0.18 eV  (addition)
- CC[C@](Br)(CF)O[C@@H](C)C(=O)F: Ea = 2.32 eV, energy change -0.84 eV  (addition)
- C[C@H]1O[C@@](F)([C@H](C)O)[C@@]1(Br)CF: Ea = 2.47 eV, energy change -0.09 eV  ([2+2] cycloaddition)
- C/C(=C(/Br)CF)[C@](O)(F)[C@H](C)O: Ea = 3.45 eV, energy change -0.19 eV  (addition)


C/C(S)=C(\C)OCO
- C=O.CC(=O)C(C)S: Ea = 1.52 eV, energy change 0.20 eV  (loss of formaldehyde)
- C/C(O)=C(\C)SCO: Ea = 1.84 eV, energy change -0.37 eV
- C/C(O)=C(\C)S.C=O: Ea = 2.09 eV, energy change 0.49 eV  (loss of formaldehyde)
- CC(=S)C(C)OCO: Ea = 3.03 eV, energy change -0.04 eV
- C.CC(=C=S)OCO: Ea = 4.64 eV, energy change 1.22 eV  (loss of methane)